Computed reactant, transition state and product (gas phase, electronic energies; machine-learned potential, ±0.6 kcal/mol)

NCOC1C=NC=C1N → NCOC1=C(N)C=NC1 ([1,5] hydrogen shift)

Start (Å)
N 0.238 0.302 2.311
C 0.320 -1.022 1.709
O -0.466 -1.111 0.553
C 0.112 -0.618 -0.640
C -0.477 -1.319 -1.840
N -0.888 -0.516 -2.749
C -0.677 0.813 -2.259
C -0.141 0.827 -1.023
N 0.297 1.872 -0.240
H -0.649 0.408 2.787
H 0.970 0.420 2.999
H 1.371 -1.218 1.477
H -0.055 -1.810 2.362
H 1.199 -0.786 -0.624
H -0.546 -2.394 -1.930
H -0.947 1.651 -2.880
H 0.261 1.672 0.752
H -0.069 2.774 -0.491

Saddle point (Å), 28.3 kcal/mol above the start
N 0.147 0.299 2.446
C 0.483 -0.883 1.692
O -0.496 -1.174 0.698
C -0.324 -0.599 -0.522
C -0.557 -1.340 -1.780
N -0.564 -0.495 -2.820
C -0.358 0.739 -2.299
C -0.204 0.758 -0.918
N 0.108 1.847 -0.093
H -0.399 0.083 3.267
H 0.974 0.803 2.727
H 1.451 -0.736 1.212
H 0.508 -1.784 2.302
H 0.621 -1.230 -1.198
H -0.800 -2.388 -1.835
H -0.280 1.597 -2.952
H -0.262 1.727 0.841
H -0.197 2.720 -0.493

Product (Å), -7.3 kcal/mol from the start
N -0.187 0.376 2.411
C 0.634 -0.631 1.761
O -0.087 -1.269 0.732
C -0.156 -0.634 -0.472
C -0.428 -1.453 -1.691
N -0.438 -0.520 -2.813
C -0.203 0.636 -2.298
C -0.026 0.658 -0.845
N 0.264 1.819 -0.120
H -0.962 -0.067 2.888
H 0.360 0.863 3.111
H 1.523 -0.141 1.359
H 0.932 -1.444 2.423
H 0.341 -2.211 -1.855
H -1.389 -1.968 -1.642
H -0.154 1.525 -2.918
H -0.100 1.760 0.825
H -0.077 2.647 -0.583

Changing bonds at start, saddle and product (Å; atoms numbered as listed): C4–H14 1.10, 1.32, 2.16; C5–H14 2.14, 1.32, 1.09